Easiest reactions found, calculated (gas phase, no zero-point energy; relative to the pair in contact; products in contact; closed-shell steps only)

reactant: C=C(C)/C=C/C(=O)OC.[CH2-]C#N
product: [CH2-]/C(C)=C/C(CC#N)C(=O)OC
barrier: 19 ± 4 kJ/mol
reaction energy: -30 ± 4 kJ/mol

reactant: C=C(C)/C=C/C(=O)OC.[CH2-]C#N
product: C=C(C)C=C=C([O-])OC.CC#N
barrier: 54 ± 4 kJ/mol
reaction energy: 2 ± 4 kJ/mol

reactant: C=C(C)/C=C/C(=O)OC.[CH2-]C#N
product: C=C(C)/C=C/C(=O)[O-].CCC#N
barrier: 55 ± 4 kJ/mol
reaction energy: -206 ± 4 kJ/mol

reactant: C=C(C)/C=C/C(=O)OC.[CH2-]C#N
product: C=C(C)/C=C/[C-]=O.COCC#N
barrier: 300 ± 9 kJ/mol
reaction energy: 157 ± 9 kJ/mol

reactant: COC(=O)/C=C/N(C)C.O=P([O-])(O)O
product: CN(C)/C=C/C(=O)O.COP(=O)([O-])O
barrier: 297 ± 4 kJ/mol
reaction energy: -13 ± 4 kJ/mol

reactant: COC(=O)/C=C/C=O.O=P([O-])(O)O
product: CO/C([O-])=C/C(C=O)OP(=O)(O)O
barrier: 73 ± 4 kJ/mol
reaction energy: 51 ± 4 kJ/mol

reactant: COC(=O)/C=C/C=O.O=P([O-])(O)O
product: COC(O)(/C=C/C=O)OP(=O)([O-])O
barrier: 208 ± 4 kJ/mol
reaction energy: 29 ± 4 kJ/mol

reactant: COC(=O)/C=C/C=O.O=P([O-])(O)O
product: COC(=O)CC(C=O)OP(=O)([O-])O
barrier: 217 ± 4 kJ/mol
reaction energy: -21 ± 4 kJ/mol

reactant: COC(=O)/C=C/c1ccc(Cl)cc1.[F-]
product: COC(=O)/C=C/c1ccc(F)cc1.[Cl-]
barrier: 48 ± 4 kJ/mol
reaction energy: -75 ± 4 kJ/mol